Computed reactions and their energies (electronic energies, gas phase; products apart; ±0.5 kcal/mol)

# C[C@@H]1NC[C@@H](N)O1
- C/C=N/CC(N)O: ΔE +5.8 kcal/mol
- CC(O)NCC=N: ΔE +9.4 kcal/mol
- C.NC1CN=CO1: ΔE +11.2 kcal/mol

# CC12NB1OCC2=O
- CC1N=BOCC1=O: ΔE -9.2 kcal/mol
- CC1=BOCC(=O)N1: ΔE +8.3 kcal/mol
- CC12NB1OC=C2O: ΔE +11.1 kcal/mol